Calculated reactions, lowest barriers found (gas phase, electronic energies; reactants and products apart)

# CC1N=C(O)COC1(C)C
→ CC1NC(=O)COC1(C)C: Ea = 34.8 ± 0.7 kcal/mol   energy change -10.1 ± 0.7 kcal/mol  ([1,3] hydrogen shift)
→ CC(C)=C(C)/N=C(/O)CO: Ea = 77.0 ± 0.7 kcal/mol   energy change 13.2 ± 0.7 kcal/mol
→ COC(C)(C)C(C)N=C=O: Ea = 90.2 ± 0.7 kcal/mol   energy change 4.0 ± 0.7 kcal/mol
→ CC1[N-]C([OH2+])=COC1(C)C: Ea = 91.4 ± 0.7 kcal/mol   energy change 81.6 ± 0.7 kcal/mol  ([1,3] hydrogen shift)
→ C.CC1(C)C=NC(=O)CO1: Ea = 108.7 ± 0.7 kcal/mol   energy change 20.6 ± 0.7 kcal/mol  (loss of methane)
→ C.CC1=C(C)OCC(O)=N1: Ea = 112.5 ± 0.7 kcal/mol   energy change 16.6 ± 0.7 kcal/mol  (loss of methane)

# BCC(=C)C=N.C[C@@]12O[C@@H]1C2=S
→ BCC(=C=N)CS[C@@H]1[C@H]2O[C@]21C: Ea = 37.7 ± 0.8 kcal/mol   energy change -10.8 ± 0.8 kcal/mol  (addition)

# C=C1OC(=C)C(Cl)=C=C1N
→ C=c1oc(=C)c(=N)cc1Cl: Ea = 26.6 ± 0.7 kcal/mol   energy change -38.3 ± 0.7 kcal/mol  ([1,3] hydrogen shift)
→ C=C=C(N)C#CCl.C=C=O: Ea = 60.7 ± 0.7 kcal/mol   energy change 34.1 ± 0.7 kcal/mol  (retro-[4+2] cycloaddition)

# O=C(F)[C@@H](Br)O[C@H](P)Br
→ Br.O=C(F)C(Br)OC=P: Ea = 38.7 ± 0.6 kcal/mol   energy change 14.7 ± 0.6 kcal/mol  (loss of hydrogen bromide)
→ O[C@]1(F)P[C@H](Br)O[C@@H]1Br: Ea = 56.9 ± 0.7 kcal/mol   energy change -0.5 ± 0.6 kcal/mol
→ O=C(F)C(O)Br.P=CBr: Ea = 60.7 ± 0.6 kcal/mol   energy change 10.5 ± 0.6 kcal/mol
→ O=CC(=O)F.PC(Br)Br: Ea = 61.6 ± 0.7 kcal/mol   energy change 11.3 ± 0.6 kcal/mol
→ O=C[C@@H](Br)O[C@@H](Br)PF: Ea = 64.5 ± 0.6 kcal/mol   energy change -8.6 ± 0.6 kcal/mol
→ O=C(F)C(Br)Br.O=CP: Ea = 65.6 ± 0.6 kcal/mol   energy change 12.6 ± 0.6 kcal/mol
→ F.O=C=C(Br)OC(P)Br: Ea = 71.0 ± 0.6 kcal/mol   energy change 40.2 ± 0.6 kcal/mol  (loss of hydrogen fluoride)
→ F[C@@H]1OP[C@H](Br)O[C@@H]1Br: Ea = 71.5 ± 0.6 kcal/mol   energy change -8.1 ± 0.6 kcal/mol

# C[C@@]1(N=C=O)C[C@@H]1F
→ C=C/C(C)=N\C(=O)F: Ea = 47.2 ± 0.6 kcal/mol   energy change -13.4 ± 0.6 kcal/mol
→ C/C(=C/CF)N=C=O: Ea = 56.9 ± 2.1 kcal/mol   energy change -12.9 ± 0.6 kcal/mol
→ C/C(=C/F)COC#N: Ea = 67.7 ± 0.6 kcal/mol   energy change 16.7 ± 0.6 kcal/mol
→ CC1=CC1F.N#CO: Ea = 72.5 ± 0.6 kcal/mol   energy change 55.5 ± 0.6 kcal/mol
→ CC1(N=C=O)C=C1.F: Ea = 79.6 ± 0.6 kcal/mol   energy change 31.6 ± 0.6 kcal/mol  (loss of hydrogen fluoride)
→ C=C1CC1F.N=C=O: Ea = 85.2 ± 0.6 kcal/mol   energy change 30.3 ± 0.6 kcal/mol  (loss of isocyanic acid)
→ CC1=CC1F.N=C=O: Ea = 85.8 ± 0.6 kcal/mol   energy change 30.9 ± 0.6 kcal/mol  (loss of isocyanic acid)

# CBN(CS)OC(C)=O
→ C[BH-]1[O+]=C(C)ON1CS: Ea = 8.3 ± 0.6 kcal/mol   energy change 2.2 ± 0.6 kcal/mol  (ring closure (ring of 5))
→ CBN1CSC(C)(O)O1: Ea = 41.5 ± 0.6 kcal/mol   energy change 4.2 ± 0.6 kcal/mol
→ CB/N=C\S.CC(=O)O: Ea = 47.8 ± 0.6 kcal/mol   energy change -20.5 ± 0.6 kcal/mol  (loss of acetic acid)
→ CBN(O)CSC(C)=O: Ea = 51.3 ± 0.6 kcal/mol   energy change 3.7 ± 0.6 kcal/mol
→ CB=NCS.CC(=O)O: Ea = 63.3 ± 0.7 kcal/mol   energy change -23.6 ± 0.6 kcal/mol  (loss of acetic acid)
→ CB/N=C/S.CC(=O)O: Ea = 64.0 ± 0.6 kcal/mol   energy change -20.5 ± 0.6 kcal/mol  (loss of acetic acid)
→ CC(=O)OBN(C)CS: Ea = 71.2 ± 0.6 kcal/mol   energy change -60.1 ± 0.6 kcal/mol